[1,3] hydrogen shift, calculated (gas phase, no zero-point energy; closed-shell steps only; ±3 kJ/mol)

(barrier; kJ/mol)
- N=C1C=COCN1 → NC1=NCOC=C1: 188
- CC1=C(Br)OC[SiH2]C1N → CC1=C(Br)OC[SiH-]C1[NH3+]: 218
- O=CCN1NCC=C=C1O → O=CCN1NCC=CC1=O: 69
- CC/C(C)=C(\O)SC(C)CCl → CC[C@@H](C)C(=O)S[C@@H](C)CCl: 235
- CNC(S)(NC)NO → CNC([S-])(NO)[NH2+]C: 109
- CN(C)C1(C)NC(O)=C=CP1 → CN(C)C1(C)NC(=O)C=CP1: 78
- COC(C)C(C)=C=C(O)F → COC(C)/C(C)=C\C(=O)F: 169
- CSCN=C(N)N → CSCNC(=N)N: 179
- CC(Cl)(Br)C(=S)CN → CC(Cl)(Br)/C(S)=C/N: 281
- CNNCC(N)P(C)O → C[NH2+]N[CH-]C(N)P(C)O: 287